Isomers by computed energy, eV (electronic energies, gas phase; best shapes found; machine-learned potential, ±0.02 eV)

| isomer | energy |
|---|---|
| C[C@@H]1C[SiH2]N[C@@H](C)C1 | 0.00 |
| C=C(C)CC(C)N[SiH3] | 1.11 |
| C=C(C)C(C)CN[SiH3] | 1.22 |

---

| isomer | energy |
|---|---|
| CCC1CONC1=O | 0.00 |
| CCC(=C=O)CON | 1.27 |
| NOCC1(C=O)CC1 | 1.45 |

---

| isomer | energy |
|---|---|
| CCC1[C@@H](C)[SiH2][C@@H]1C | 0.00 |
| C/C=C(\CC)CC[SiH3] | 0.16 |
| C/C=C(/CC)C(C)[SiH3] | 0.19 |
| CC[C@@H]1[C@@H](C)[C@]1(C)[SiH3] | 0.40 |

---

| isomer | energy |
|---|---|
| CC1CN(CF)C1=S | 0.00 |
| CC(C=S)C/N=C\F | 0.35 |
| C=NCC(C)C(F)=S | 0.37 |
| CC(C=S)/C=N/CF | 0.48 |
| CC1=C(S)N(CF)C1 | 0.93 |
| CC1=C([S-])[NH+](CF)C1 | 1.40 |